Calculated barriers for different R in [R]C(N)(O)C[SiH3] (loss of ammonia) (gas phase, electronic energies; products apart; lowest routes found; machine-learned potential, ±0.6 kcal/mol)

R = propargyl: C#CCC(N)(O)C[SiH3] → C#CCC(=O)C[SiH3].N

barrier relative to R = H, reaction energy (kcal/mol)
R = phenyl, -2, 4
R = hydroxy, -5, -5
R = H, 0, 9
R = propargyl, 0, 9
R = methoxymethyl, -1, 9
(R = H: 41 kcal/mol)